Isomers by computed energy, kcal/mol (gas phase, electronic energies; best shapes found; from a machine-learned potential, ±0.7 kcal/mol)

| isomer | energy |
|---|---|
| C=C1O[C@H](C)[C@@]12CCNC2 | 0.0 |
| C#C[C@@]1([C@@H](C)O)CCNC1 | 7.7 |
| C=C1N2CC[C@@]1([C@@H](C)O)C2 | 15.9 |
| C=C=C(CCN=C)C(C)O | 21.3 |